Computed reactions, easiest found (gas phase, no zero-point energy; products apart; ±0.6 kcal/mol)

Reactant: C=C(O)C/C(=N\C)SC
Product: C=N[C@@]1(SC)C[C@]1(C)O
Barrier: 46 kcal/mol
Reaction energy: +14 kcal/mol

Reactant: C=C(O)C/C(=N\C)SC
Product: C=C(O)CC(=S)N(C)C
Barrier: 59 kcal/mol
Reaction energy: -7 kcal/mol

Reactant: C=C(O)C/C(=N\C)SC
Product: C=C=C/C(=N\C)SC.O
Barrier: 84 kcal/mol
Reaction energy: +28 kcal/mol